Computed reactions, easiest found (gas phase, no zero-point energy; products apart; from a machine-learned potential, ±0.8 kcal/mol)

reaction, barrier, reaction energy (kcal/mol)
CCN=C=C(CCF)C(C)N>>C=C.C[C@H](N)[C@H](C#N)CCF,39,-4
CCN=C=C(CCF)C(C)N>>CC/N=C1\N[C@H](C)[C@@H]1CCF,70,-12
CCN=C=C(CCF)C(C)N>>CCNC1=C(CCF)C(C)N1,77,+2